Computed reactions and barriers (electronic energies, gas phase; products apart; ±0.03 eV)

C1SS[CH:3]2[CH2:2][CH2:1]N=C1[O:4]2 → C(SS[CH:3]=[CH2:2])C(N=[CH2:1])=[O:4] (rearrangement): broken C1–C2, C3–O4; activation energy 1.67 eV; ΔE 0.48 eV

C1SS[CH:1]2CC[N:3]=C1[O:2]2 → C1SS[CH:1]2CC[N:3]2C1=[O:2] ([1,3] shift of a group): broken C1–O2; formed C1–N3; activation energy 2.80 eV; ΔE -0.37 eV

C1C[N:1]=C2OC1SS[CH2:2]2 → C1C[NH:1]C2=[CH:2]SSC1O2 ([1,3] hydrogen shift): broken C2–H3; formed N1–H3; activation energy 3.10 eV; ΔE 0.52 eV

C1CC2OC(=N1)[CH2:1][S:2][S:3]2 → C1CC([SH:3])OC([CH:1]=[S:2])=N1 (rearrangement): broken C1–H4, S2–S3; formed S3–H4; activation energy 3.25 eV; ΔE 0.34 eV

C1C[CH:1]2SSC[C:3](=N1)[O:2]2 → C1C[C:1](=[O:2])SSC/[CH:3]=N/1 (rearrangement): broken C1–H4, O2–C3; formed C3–H4; activation energy 3.85 eV; ΔE -0.07 eV

C1C[N:3]=[C:2]2CSS[CH:1]1O2 → C1C[NH:3][C@:2]23CSS[C@:1]12O3 (rearrangement): broken C1–H4; formed C1–C2, N3–H4; activation energy 4.39 eV; ΔE 0.44 eV

C[C@H](CF)N(C)[C@@H:2]([CH3:1])[F:3] → CC(CF)N(C)[CH:2]=[CH2:1].[FH:3] (loss of hydrogen fluoride): broken C1–H4, C2–F3; formed F3–H4; activation energy 1.65 eV; ΔE 0.68 eV

C[C@@H](F)N(C)[C@H:1](C)[CH2:2][F:3] → CC(F)N(C)[C:1](C)=[CH2:2].[FH:3] (loss of hydrogen fluoride): broken C1–H4, C2–F3; formed F3–H4; activation energy 2.72 eV; ΔE 0.25 eV

C[C@@H](F)[N:1](C)[C@H](C)[CH2:2]F → CC(F)[NH+:1](C)C(C)[CH-:2]F ([1,3] hydrogen shift): broken C2–H3; formed N1–H3; activation energy 3.17 eV; ΔE 3.07 eV

C[C@@H](F)[N:1](C)[C@@H:2](CF)[CH3:3] → CC(F)[NH:1]C.FC[CH:2]=[CH2:3] (fragmentation): broken N1–C2, C3–H4; formed N1–H4; activation energy 3.24 eV; ΔE 0.80 eV

C[C@@H](F)[N:1](C)[C@H:2](C)[CH2:3]F → C/[CH:2]=[CH:3]/F.CC(F)[NH:1]C (fragmentation): broken N1–C2, C3–H4; formed N1–H4; activation energy 3.29 eV; ΔE 0.69 eV

C[C@@H](F)N(C)[C@H:1]([CH3:2])[CH2:3][F:4] → C[C@@H](F)N(C)[C@H:1]([CH2:3][CH3:2])[F:4] (rearrangement): broken C1–C2, C3–F4; formed C1–F4, C2–C3; activation energy 3.39 eV; ΔE -0.26 eV

C/C=C1/C(=[NH:1])[NH:2]CN1C → C/C=C1/C([NH2:1])=[N:2]CN1C ([1,3] hydrogen shift): broken N2–H3; formed N1–H3; activation energy 2.15 eV; ΔE -0.31 eV

C/C=C1/C(=N)[NH:1]C[N:2]1C → C/C=C1/C(=N)[N-:1]C[NH+:2]1C (hydrogen shift): broken N1–H3; formed N2–H3; activation energy 2.82 eV; ΔE 1.57 eV

CN1/C(=[CH:1]\C)C(=N)N[CH2:2]1 → C[n+]1[c-]([CH2:1]C)c(=N)[nH][cH:2]1 ([1,4] hydrogen shift): broken C2–H3; formed C1–H3; activation energy 3.48 eV; ΔE 0.33 eV

CN1C[NH:2]C(=N)/C1=[CH:1]/C → C[N+]1=C([CH2:1]C)C(=N)[N-:2]C1 ([1,4] hydrogen shift): broken N2–H3; formed C1–H3; activation energy 4.07 eV; ΔE 0.65 eV

CN[O:1][C:2](=O)[SiH2:3]CCO → CN[O:1][SiH2:3]CCO.[O+]#[C-:2] (loss of carbon monoxide): broken O1–C2, C2–Si3; formed O1–Si3; activation energy 1.54 eV; ΔE -0.49 eV

OCC[SiH2]C([O:3][NH:2][CH3:1])=[O:4] → OCC[SiH2]C(=[O:3])[OH:4].[CH2:1]=[NH:2] (fragmentation): broken C1–H5, N2–O3; formed O4–H5; activation energy 2.01 eV; ΔE -0.78 eV

CNOC(=O)[SiH2:1][CH2:2]C[OH:3] → CNOC(=O)[SiH2:1][O:3]C[CH3:2] (rearrangement): broken Si1–C2, O3–H4; formed Si1–O3, C2–H4; activation energy 3.21 eV; ΔE -1.00 eV

CNOC(=O)[SiH2][CH2:1][CH2:2][OH:3] → CNOC(=O)[SiH2][CH3:1].[CH2:2]=[O:3] (loss of formaldehyde): broken C1–C2, O3–H4; formed C1–H4; activation energy 3.96 eV; ΔE 0.73 eV